Calculated reactions, lowest barriers found (gas phase, no zero-point energy; relative to separate molecules; products apart, ions in contact; closed-shell steps only)

C#[N+][O-].CC(Br)c1ccc(N)cc1
* C=Cc1ccc(N)cc1.O/N=C\Br, Ea = 33 ± 2 kcal/mol, reaction energy -7 ± 1 kcal/mol
* CC(Br)c1ccc(N)cc1.[C-]#[N+]O, Ea = 61 ± 1 kcal/mol, reaction energy +15 ± 1 kcal/mol  (hydrogen shift, carried by another molecule)

---

BO.CCCBr
* CC(BO)CBr.[H][H], Ea = 43 ± 1 kcal/mol, reaction energy +4 ± 1 kcal/mol
* CCC(Br)BO.[H][H], Ea = 44 ± 1 kcal/mol, reaction energy +1 ± 1 kcal/mol
* CCC.OBBr, Ea = 57 ± 1 kcal/mol, reaction energy -33 ± 1 kcal/mol

---

CBC.CC(Br)C(=O)O
* CB(C)O.CC(Br)C=O, Ea = 14 ± 1 kcal/mol, reaction energy -30 ± 1 kcal/mol
* CB(C)OC(=O)C(C)Br.[H][H], Ea = 21 ± 1 kcal/mol, reaction energy -24 ± 1 kcal/mol
* CBO[C@@](C)(O)[C@@H](C)Br, Ea = 23 ± 1 kcal/mol, reaction energy -34 ± 1 kcal/mol
* C.CBOC(=O)C(C)Br, Ea = 26 ± 1 kcal/mol, reaction energy -28 ± 1 kcal/mol
* CB(C)CC(Br)C(=O)O.[H][H], Ea = 27 ± 1 kcal/mol, reaction energy +3 ± 1 kcal/mol
* C.C[BH-]1CC(Br)C(=[OH+])O1, Ea = 40 ± 1 kcal/mol, reaction energy -7 ± 1 kcal/mol
* C[BH-]1CC(O)(C(C)Br)[OH+]1, Ea = 75 ± 1 kcal/mol, reaction energy +1 ± 1 kcal/mol

---

CCC1=C(O)OCC(C)C1
* CCC(=C=O)CC(C)CO, Ea = 48 ± 1 kcal/mol, reaction energy +15 ± 1 kcal/mol
* CC[C@@H]1C[C@H](C)COC1=O, Ea = 56 ± 1 kcal/mol, reaction energy -17 ± 1 kcal/mol  ([1,3] hydrogen shift)
* CC[C@@H]1C[C@@H](C)COC1=O, Ea = 57 ± 1 kcal/mol, reaction energy -17 ± 1 kcal/mol  ([1,3] hydrogen shift)
* C[C@@H]1CO[C@@H](O)C2(CC2)C1, Ea = 91 ± 2 kcal/mol, reaction energy +11 ± 1 kcal/mol

---

C/C(=C\O)NN.CC1NN=C1F
* C/C(=C\O)NNC1=NNC1C.F, Ea = 30 ± 1 kcal/mol, reaction energy -14 ± 1 kcal/mol
* C[C@@H]1NN([C@](C)(C=O)NN)[C@@H]1F, Ea = 34 ± 1 kcal/mol, reaction energy -26 ± 1 kcal/mol  (addition)

---

CCO.COCC(C)Br
* CCOCC(C)Br.CO, Ea = 72 ± 1 kcal/mol, reaction energy +1 ± 1 kcal/mol
* CC=O.COCC(C)Br.[H][H], Ea = 74 ± 1 kcal/mol, reaction energy +24 ± 1 kcal/mol  (loss of hydrogen)
* CC(Br)CO.CCCO, Ea = 100 ± 1 kcal/mol, reaction energy -11 ± 1 kcal/mol

---

C=C/C=C/OC.CC(Br)C(N)=O
* C=CCC(OC)O/C(N)=C(\C)Br, Ea = 42 ± 1 kcal/mol, reaction energy +9 ± 1 kcal/mol  (addition)
* CO/C=C/CCNC(=O)C(C)Br, Ea = 75 ± 1 kcal/mol, reaction energy -14 ± 1 kcal/mol  (addition)

---

CNCC#CN1CC1
* C=C=CN1CC1.C=N, Ea = 47 ± 1 kcal/mol, reaction energy +15 ± 1 kcal/mol
* C/C=N/C#CCNC, Ea = 51 ± 2 kcal/mol, reaction energy -22 ± 1 kcal/mol
* CCN=C=C=CNC, Ea = 63 ± 2 kcal/mol, reaction energy -27 ± 1 kcal/mol
* C[NH+]1CC#C[N-]CC1, Ea = 64 ± 2 kcal/mol, reaction energy +24 ± 1 kcal/mol  ([1,5] shift of a group)
* C#CN1CC1.C=NC, Ea = 75 ± 1 kcal/mol, reaction energy +21 ± 1 kcal/mol
* C=CN=C=CCNC, Ea = 81 ± 2 kcal/mol, reaction energy -28 ± 1 kcal/mol
* CNC/C=[C-]/[N+]1=CC1, Ea = 81 ± 1 kcal/mol, reaction energy +42 ± 1 kcal/mol  ([1,4] hydrogen shift)
* CN1C/C1=C\N1CC1, Ea = 88 ± 1 kcal/mol, reaction energy +3 ± 1 kcal/mol

---

C=CC(=C)C.CC(Br)CCl
* C=C(C)[C@@H](C)[C@H](Cl)[C@@H](C)Br, Ea = 54 ± 2 kcal/mol, reaction energy -21 ± 1 kcal/mol  (addition)
* C/C=C(/C)CCC(Br)CCl, Ea = 55 ± 2 kcal/mol, reaction energy -19 ± 1 kcal/mol  (addition)
* CC(C)=CCCC(Br)CCl, Ea = 55 ± 2 kcal/mol, reaction energy -21 ± 1 kcal/mol  (addition)
* C=C(C)[C@@H](C)[C@@](C)(Br)CCl, Ea = 82 ± 1 kcal/mol, reaction energy -20 ± 1 kcal/mol  (addition)
* C=C[C@@H](C)C[C@](C)(Br)CCl, Ea = 83 ± 1 kcal/mol, reaction energy -18 ± 1 kcal/mol  (addition)

---

BrCCc1cccs1.C=CC(=C)C
* C=C[C@@H](C)C[C@H]1C=CS/C1=C\CBr, Ea = 43 ± 1 kcal/mol, reaction energy -1 ± 1 kcal/mol  (addition)
* C=C[C@@H](C)C[C@]1(CCBr)C=C=CS1, Ea = 101 ± 1 kcal/mol, reaction energy +59 ± 2 kcal/mol  (addition)

---

CCBr.O=[N+]([O-])O
* CCO[N+](=O)O.[Br-], Ea = 62 ± 2 kcal/mol, reaction energy +53 ± 2 kcal/mol  (substitution at carbon)
* CCO[N+]([O-])(O)Br, Ea = 64 ± 1 kcal/mol, reaction energy +30 ± 1 kcal/mol
* O.O=[N+]([O-])CCBr, Ea = 72 ± 2 kcal/mol, reaction energy -27 ± 1 kcal/mol
* CC[Br+][O-].O=NO, Ea = 75 ± 1 kcal/mol, reaction energy +55 ± 1 kcal/mol  (substitution at oxygen)

---

C=CC(C)Br.CN=[N+]=[N-]
* C[C@@H](Br)[C@H]1CN(C)N=N1, Ea = 18 ± 1 kcal/mol, reaction energy -29 ± 1 kcal/mol  ([3+2] cycloaddition)
* C[C@@H](Br)[C@@H]1CN(C)N=N1, Ea = 18 ± 1 kcal/mol, reaction energy -30 ± 1 kcal/mol  ([3+2] cycloaddition)
* C[C@@H](Br)[C@H]1CN=NN1C, Ea = 19 ± 1 kcal/mol, reaction energy -27 ± 1 kcal/mol  ([3+2] cycloaddition)